Calculated start, saddle point and product (electronic energies, gas phase; machine-learned potential, ±0.7 kcal/mol)

NOC1(S)CCOC1 → NO.S=C1CCOC1

Start (Å)
N -1.1 1.5 -1.6
O -1.0 0.1 -1.1
C 0.2 0.0 -0.3
S 1.7 0.3 -1.3
C 0.2 -1.4 0.3
C 0.0 -1.1 1.8
O -0.5 0.2 1.9
C 0.2 1.0 0.9
H -2.2 1.6 -1.6
H -0.8 1.4 -2.6
H 1.6 -0.7 -2.1
H 1.0 -2.0 0.1
H -0.7 -1.9 -0.1
H 1.0 -1.1 2.3
H -0.6 -1.7 2.3
H 1.2 1.2 1.2
H -0.4 1.9 0.7

Saddle point (Å), 41.0 kcal/mol above the start
N -1.2 1.3 -1.5
O -0.8 -0.0 -1.3
C 0.4 -0.1 -0.3
S 1.7 0.1 -1.5
C 0.3 -1.4 0.4
C 0.0 -1.0 1.9
O -0.5 0.3 1.8
C 0.3 0.9 0.8
H -1.9 1.2 -2.2
H -0.4 1.8 -2.0
H 0.1 -0.2 -2.1
H 1.1 -2.0 0.3
H -0.6 -1.9 -0.0
H 0.9 -1.0 2.4
H -0.7 -1.7 2.4
H 1.3 1.2 1.2
H -0.2 1.8 0.5

Product (Å), 13.2 kcal/mol from the start
N -1.4 1.6 -1.8
O -1.7 0.2 -1.6
C 0.9 -0.2 -0.0
S 1.8 0.2 -1.3
C 0.6 -1.5 0.5
C 0.3 -1.2 2.0
O -0.3 0.1 1.9
C 0.3 0.9 0.9
H -1.9 1.9 -2.7
H -0.4 1.7 -2.0
H -1.3 -0.3 -2.4
H 1.4 -2.2 0.4
H -0.3 -1.8 0.0
H 1.2 -1.1 2.6
H -0.4 -1.9 2.5
H 1.2 1.4 1.4
H -0.4 1.5 0.5

Changing bonds at start, saddle and product (Å; atoms numbered as listed): O2–C3 1.42, 1.60, 3.09; S4–H11 1.34, 1.74, 3.29; O2–H11 2.86, 1.15, 0.96


C[C@@]12NC[C@]1(Cl)[C@H](C(=O)S)O2 → CC1=C(Cl)CN1.O=CC(=O)S (retro-[2+2] cycloaddition)

Start (Å)
C 0.8 -0.4 2.4
C 0.5 -0.1 1.0
N 1.6 0.5 0.2
C 1.2 -0.3 -1.0
C 0.1 -1.0 -0.2
Cl -0.0 -2.7 -0.1
C -1.2 -0.2 -0.2
C -1.6 0.5 -1.5
O -2.1 -0.1 -2.4
S -1.3 2.3 -1.4
O -0.7 0.7 0.8
H 1.0 0.5 2.9
H -0.1 -0.9 2.8
H 1.6 -1.1 2.4
H 1.6 1.5 0.0
H 2.0 -1.1 -1.3
H 0.9 0.2 -1.9
H -2.1 -0.8 0.2
H -1.7 2.4 -2.7

Saddle point (Å), 30.3 kcal/mol above the start
C 0.6 -0.7 2.5
C 0.9 -0.4 1.0
N 1.7 0.4 0.5
C 1.3 0.1 -0.9
C 0.2 -0.7 -0.2
Cl -0.1 -2.4 -0.7
C -1.1 0.3 -0.1
C -1.7 0.3 -1.5
O -2.3 -0.6 -2.1
S -1.5 1.9 -2.2
O -0.8 1.4 0.3
H 0.6 0.2 3.0
H -0.4 -1.2 2.5
H 1.4 -1.4 2.9
H 2.3 1.1 0.9
H 2.1 -0.5 -1.4
H 1.0 1.0 -1.4
H -1.8 -0.4 0.5
H -2.0 1.6 -3.4

Product (Å), 14.0 kcal/mol from the start
C 0.4 -1.3 2.0
C 0.9 -0.7 0.8
N 1.9 0.3 0.6
C 1.7 0.2 -0.9
C 0.7 -0.9 -0.6
Cl 0.0 -2.1 -1.5
C -1.2 1.2 0.3
C -2.0 0.7 -1.0
O -2.8 -0.2 -0.9
S -1.5 1.5 -2.5
O -0.5 2.2 0.2
H -0.0 -0.6 2.7
H -0.3 -2.1 1.8
H 1.3 -1.8 2.6
H 1.6 1.2 1.0
H 2.6 -0.1 -1.4
H 1.3 1.1 -1.3
H -1.5 0.7 1.2
H -2.3 0.7 -3.2

Bond lengths, start to saddle to product (Å; atoms in order): C2–O11 1.46, 2.59, 3.25; C5–C7 1.53, 1.65, 3.00


ClC12CN1CS2 → C=NCC(=S)Cl

Start (Å)
Cl -1.7 -1.2 1.7
C -0.8 -0.3 0.5
C -0.1 0.9 0.8
N 0.7 -0.3 0.4
C 0.6 -0.4 -1.1
S -1.2 -0.5 -1.2
H 0.1 1.1 1.9
H -0.1 1.7 0.1
H 1.1 0.5 -1.6
H 1.1 -1.3 -1.4

Saddle point (Å), 23.3 kcal/mol above the start
Cl -1.1 -2.4 -1.0
C -0.4 -1.1 -0.2
C 0.2 0.0 -1.0
N -0.4 1.1 -0.2
C 0.1 0.9 1.1
S -0.3 -1.0 1.5
H 1.3 -0.0 -1.0
H -0.2 0.1 -2.0
H -0.4 1.4 1.9
H 1.2 0.9 1.2

Product (Å), -18.4 kcal/mol from the start
Cl -0.4 -2.7 -1.2
C -0.5 -1.5 0.0
C -0.2 -0.2 -0.6
N -0.5 0.9 0.3
C 0.5 1.6 0.7
S -0.9 -1.8 1.5
H 0.9 -0.2 -0.9
H -0.8 -0.0 -1.5
H 0.4 2.5 1.4
H 1.6 1.4 0.4

Bond lengths, start to saddle to product (Å; atoms in order): C2–N4 1.48, 2.15, 2.45; C5–S6 1.84, 1.97, 3.82